[4+2] cycloaddition: 15 computed examples (electronic energies, gas phase; relative to separate molecules; from a machine-learned potential, ±4 kJ/mol)

(barrier, reaction energy; kJ/mol)
C1=CCC=C1.C=CCC(=O)Cl | O=C(Cl)C[C@H]1C[C@@H]2C=C[C@H]1C2 | 87 | -122
C1=CCC=C1.O=C(Cl)Cc1ccncc1 | Cl[C@]1(Cc2ccncc2)O[C@H]2C=C[C@@H]1C2 | 92 | -20
C=C(C)C1=CON1.CC(C#N)C#N | CC1=C2NO[C@H]2C([C@H](C)C#N)=NC1 | 95 | -84
C1=CCC=C1.O=C(Cl)CS | SC[C@]1(Cl)O[C@H]2C=C[C@@H]1C2 | 95 | -19
C1=CCC=C1.O=C(Cl)CC(F)(F)F | FC(F)(F)C[C@]1(Cl)O[C@@H]2C=C[C@H]1C2 | 96 | -23
C=C/C=C/OC.CC(=O)Cl | CO[C@H]1C=CC[C@@](C)(Cl)O1 | 96 | -80
N#CCC(=O)Cl.c1cc[nH]c1 | N#CC[C@]1(Cl)O[C@@H]2C=C[C@H]1N2 | 98 | +56
C=NC#CCl.O=C1CC=CP1 | ClC1=C=NCOC12CC=CP2 | 100 | -42
C=CC(=C)OC.C=CCC(=O)Cl | COC1=CCCC(CC(=O)Cl)C1 | 111 | -191
C=C/C=C/OC.O=C(Cl)Cc1cccs1 | CO[C@H]1C=CC[C@@]2(CC(=O)Cl)SC=C[C@@H]12 | 135 | -69
C=C(C)CC(=O)Cl.c1ccncc1 | C[C@]1(CC(=O)Cl)C[C@H]2C=C[C@@H]1N=C2 | 136 | -16
C=COC.COc1ccc(CC(=O)Cl)cc1 | COC1=C[C@H]2C(CC(=O)Cl)=C[C@@H]1C[C@H]2OC | 147 | -2
C=C1CN=C1P.CC1=CC(=O)S1 | C[C@]12SC(=O)[C@H]1CC1=C(P)N2C1 | 152 | +55
O=C(Cl)Cc1ccco1.c1ccncc1 | O=C(Cl)C[C@]12OC=C[C@H]1[C@@H]1C=C[C@H]2C=N1 | 159 | +37
N#CCC(=O)Cl.Oc1ccccc1 | N#CC[C@]1(Cl)O[C@H]2C=C[C@@H]1C=C2O | 190 | +104